Addition: 6 computed examples (gas phase, electronic energies; relative to separate molecules; closed-shell steps only; machine-learned potential, ±0.5 kcal/mol)

(reaction energy; kcal/mol)
Br.CC(C)(C)C=O | CC(C)(C)C(O)Br | -12.6
COc1ccc(C=O)cc1.O=CO | CO[C@H]1C=CC(C=O)=C[C@@H]1OC=O | 25.0
O=CO.OCCc1ccco1 | O=CO[C@H]1C=CO[C@@H]1CCO | 0.8
C=CO.Nc1ccc(C=O)cc1 | C[C@H](O)[C@H]1C=C(C=O)C=CC1=N | 1.1
C=P.Fc1ccco1 | C=PC1(F)C=CCO1 | -13.9
F.O=C(O)c1ccco1 | OC(O)=C1OC=CC1F | 30.7